Computed reactant, transition state and product (gas phase, no zero-point energy; ±0.6 kcal/mol)

CN(C)CCCC(F)F → C=CCC(F)F.CNC (loss of dimethylamine)

22
reactant, positions in Å
C 0.855 -0.970 1.146
C -0.390 -0.097 1.189
C -0.289 1.084 0.235
C 0.762 -2.144 2.074
F -0.248 -2.976 1.687
F 1.909 -2.875 2.026
N -0.010 0.691 -1.138
C -1.128 -0.026 -1.725
C 0.300 1.862 -1.938
H 1.023 -1.344 0.137
H 1.735 -0.391 1.430
H -1.270 -0.699 0.962
H -0.539 0.297 2.198
H 0.529 1.731 0.559
H -1.215 1.682 0.292
H 0.582 -1.879 3.116
H -1.316 -0.951 -1.184
H -0.889 -0.282 -2.755
H -2.053 0.574 -1.721
H 0.533 1.556 -2.956
H -0.535 2.579 -1.975
H 1.169 2.370 -1.523

22
transition state, 68 kcal/mol above the reactant
C 1.211 -0.530 1.593
C -0.189 -0.207 1.104
C -0.305 1.048 0.287
C 1.311 -1.959 2.047
F 1.276 -2.819 0.992
F 2.510 -2.179 2.674
N -0.672 0.453 -1.095
C -2.085 0.632 -1.435
C 0.240 0.783 -2.192
H 1.952 -0.408 0.797
H 1.551 0.081 2.439
H -0.526 -0.547 -0.522
H -0.910 -0.239 1.921
H 0.620 1.612 0.143
H -1.102 1.733 0.570
H 0.521 -2.251 2.738
H -2.677 0.253 -0.603
H -2.318 0.066 -2.333
H -2.307 1.685 -1.597
H -0.017 0.195 -3.069
H 0.174 1.843 -2.436
H 1.256 0.546 -1.882

22
product, 21 kcal/mol relative to the reactant
C 1.464 -0.034 2.783
C 0.099 0.380 2.329
C -0.181 0.773 1.089
C 1.534 -1.500 3.125
F 1.402 -2.255 2.004
F 2.755 -1.792 3.656
N -0.872 0.032 -2.232
C -2.263 0.325 -2.527
C 0.018 0.520 -3.272
H 2.207 0.160 2.009
H 1.756 0.516 3.680
H -0.755 -0.967 -2.134
H -0.693 0.346 3.070
H 0.579 0.808 0.320
H -1.179 1.060 0.796
H 0.775 -1.826 3.836
H -2.901 -0.115 -1.764
H -2.591 -0.039 -3.509
H -2.413 1.404 -2.507
H -0.242 0.161 -4.277
H -0.020 1.610 -3.289
H 1.040 0.224 -3.048

Changing bonds at start, saddle and product (Å; atoms numbered as listed): C2–H12 1.09, 1.69, 4.74; C3–N7 1.45, 1.55, 3.47; N7–H12 2.82, 1.16, 1.01